Calculated reactions (gas phase, no zero-point energy; relative to separate molecules; closed-shell steps only)

reaction, barrier (kcal/mol)
CNN(C)CS.OC[SiH](O)O >> C.CNN(CS)[Si](O)(O)CO  78 ± 1
C[C@@](C=O)(N=O)[C@H](N)F >> C/C(C=O)=N\O.N=CF  31 ± 1
C[C@@](C=O)(N=O)[C@H](N)F >> C/C(=C/O)N=O.N=CF  36 ± 1
C[C@@](C=O)(N=O)[C@H](N)F >> C/C(C=O)=C(/N)F.N=O  39 ± 1
C[C@@](C=O)(N=O)[C@H](N)F >> CC(C=N)(C=O)N=O.F  50 ± 1
C[C@@](C=O)(N=O)[C@H](N)F >> N[C@H](F)[C@H](C=O)CN=O  73 ± 2